Substituent effects on [R]C(C)Br with cyanide (substitution at carbon), computed (gas phase, no zero-point energy; relative to the pair in contact; products in contact; lowest routes found; machine-learned potential, ±0.6 kcal/mol)

R = ethynyl: C#CC(C)Br.[C-]#N → C#CC(C)C#N.[Br-]

| R | barrier (kcal/mol) | reaction energy (kcal/mol) |
|---|---|---|
| methoxy | 7.9 | -34.5 |
| H | 10.3 | -43.5 |
| isopropenyl | 11.5 | -40.6 |
| ethynyl | 14.5 | -40.3 |
| 4-pyridyl | 14.5 | -41.8 |